Computed reactions, easiest found (gas phase, no zero-point energy; reactants and products apart; closed-shell steps only; from a machine-learned potential)

product, reaction energy, barrier (kcal/mol)

# NCOC(=O)Cl.NN/C=C(/N)S
NCO[C@](O)(Cl)[C@@H](NN)C(N)=S	-19.8 ± 0.8	25.1 ± 0.8
N=C(S)[C@H](NN)[C@](O)(Cl)OCN	-5.2 ± 0.8	35.1 ± 0.9
NCO.NN/C=C(\S)NC(=O)Cl	-3.3 ± 0.8	38.3 ± 0.8

# CC(CO)CC(=S)C#N
C=C(C)CO.N#CC=S	29.2 ± 0.6	58.2 ± 0.6
C[C@H]1COS[C@@H](C#N)C1	-2.4 ± 0.6	60.0 ± 0.6
CC1COC(=S)C1.[C-]#[NH+]	16.9 ± 0.6	61.2 ± 0.6
C[C@H]1COS[C@H](C#N)C1	-2.6 ± 0.6	61.3 ± 0.6
C=C(C)CC(=S)C#N.O	11.1 ± 0.6	72.6 ± 0.6
N=C1CC(CO)CC1=S	-1.0 ± 0.6	82.2 ± 2.1
C=O.CCCC(=S)C#N	20.0 ± 0.6	95.9 ± 0.6

# C[C@H]1S[C@]1(N[O-])[S+]=O
C[C@H]1S[C@]1(N=O)SO	-15.9 ± 2.1	21.3 ± 2.1
C/C=[S+]/C(N[O-])=S=O	14.0 ± 2.1	37.6 ± 2.2